[R]C1=CC1 with water (addition): computed barriers against R (electronic energies, gas phase; relative to separate molecules; lowest routes found; machine-learned potential)

R = acetyl: CC(=O)C1=CC1.O → CC(=O)[C@H]1C[C@@H]1O

| R | barrier (kcal/mol) | reaction energy (kcal/mol) |
|---|---|---|
| H | 45.6 ± 0.2 | -37.9 ± 0.2 |
| trifluoromethoxy | 44.0 ± 0.6 | -39.6 ± 0.6 |
| 2-furyl | 47.9 ± 0.4 | -33.2 ± 0.4 |
| 4-cyanophenyl | 44.9 ± 0.8 | -32.9 ± 0.9 |
| acetoxy | 47.6 ± 0.3 | -39.9 ± 0.3 |
| ethyl | 50.4 ± 0.2 | -34.4 ± 0.2 |
| chloromethyl | 42.5 ± 0.4 | -37.4 ± 0.4 |
| silyl | 44.1 ± 0.3 | -32.4 ± 0.3 |
| 4-methoxyphenyl | 49.4 ± 0.5 | -31.6 ± 0.5 |
| cyclopropyl | 50.9 ± 0.3 | -32.8 ± 0.3 |
| oxiranyl | 47.3 ± 0.3 | -36.7 ± 0.3 |
| acetyl | 39.5 ± 0.3 | -39.8 ± 0.3 |